Computed reactant, transition state and product (gas phase, electronic energies; ±2 kJ/mol)

CCCC(=O)CC(C)F → C/C=C/C(=O)CCC.F (loss of hydrogen fluoride)

Start (Å)
C 0.8 -3.7 -0.2
C 1.2 -2.3 0.0
C 0.1 -1.3 -0.2
C 0.5 0.2 0.1
O 1.6 0.5 0.4
C -0.5 1.2 -0.3
C -0.4 2.5 0.6
C -1.3 3.6 0.1
F -0.8 2.1 1.9
H 1.6 -4.4 -0.1
H -0.0 -4.0 0.4
H 0.4 -3.8 -1.3
H 2.1 -2.0 -0.6
H 1.6 -2.2 1.1
H -0.3 -1.3 -1.2
H -0.7 -1.5 0.5
H -0.4 1.5 -1.3
H -1.5 0.8 -0.2
H 0.6 2.8 0.6
H -1.2 4.4 0.8
H -1.0 3.9 -0.9
H -2.3 3.3 0.1

Saddle point (Å), 238 kJ/mol above the start
C 0.7 -3.6 -0.6
C 1.0 -2.3 -0.1
C 0.2 -1.2 -0.7
C 0.6 0.2 -0.2
O 1.7 0.5 -0.0
C -0.6 1.1 0.1
C -0.2 2.5 0.5
C -1.2 3.6 0.3
F -0.6 2.0 2.3
H 1.3 -4.4 -0.1
H -0.4 -3.9 -0.5
H 0.9 -3.7 -1.7
H 2.1 -2.0 -0.2
H 0.8 -2.2 1.0
H 0.4 -1.2 -1.8
H -0.9 -1.3 -0.6
H -1.5 0.9 -0.4
H -0.7 1.1 1.4
H 0.8 2.7 0.6
H -1.0 4.4 1.1
H -1.0 4.0 -0.7
H -2.2 3.2 0.4

Product (Å), 37 kJ/mol from the start
C 0.7 -3.7 -0.5
C 1.2 -2.3 -0.1
C 0.2 -1.2 -0.3
C 0.6 0.1 0.1
O 1.7 0.4 0.6
C -0.4 1.2 -0.2
C -0.1 2.5 0.1
C -1.0 3.7 -0.2
F -1.7 1.7 2.7
H 1.5 -4.4 -0.4
H -0.2 -4.0 0.0
H 0.5 -3.7 -1.6
H 2.1 -2.0 -0.6
H 1.5 -2.3 1.0
H -0.1 -1.2 -1.4
H -0.8 -1.5 0.2
H -1.4 0.9 -0.6
H -1.2 1.7 1.9
H 0.9 2.7 0.4
H -1.2 4.2 0.7
H -0.6 4.4 -0.9
H -2.0 3.3 -0.6

Changing bonds at start, saddle and product (Å; atoms numbered as listed): C6–H18 1.09, 1.33, 2.24; C7–F9 1.40, 1.89, 3.16; F9–H18 2.56, 1.26, 0.92


CC(Cl)CCC#N → C=CCCC#N.Cl (loss of hydrogen chloride)

Start (Å)
C 0.7 -1.5 -0.7
C -0.1 -0.2 -0.8
C -0.3 0.4 0.6
Cl -1.3 -0.8 1.6
C 2.1 -1.3 -0.2
N 3.1 -1.1 0.3
C -1.1 1.7 0.5
H 0.2 -2.3 -0.2
H 0.8 -1.9 -1.8
H 0.4 0.5 -1.4
H -1.0 -0.4 -1.3
H 0.6 0.5 1.1
H -0.5 2.4 -0.0
H -1.3 2.1 1.5
H -2.0 1.6 0.0

Saddle point (Å), 237 kJ/mol above the start
C 0.8 -1.4 -0.7
C 0.2 -0.0 -0.9
C -0.1 0.7 0.3
Cl -1.9 -1.0 1.3
C 2.0 -1.4 0.2
N 2.9 -1.3 0.8
C -1.1 1.7 0.4
H 0.0 -2.0 -0.1
H 1.0 -1.9 -1.6
H 1.0 0.6 -1.4
H -0.7 -0.1 -1.5
H 0.5 0.5 1.2
H -1.5 2.1 -0.5
H -1.0 2.4 1.2
H -1.8 0.8 0.8

Product (Å), 79 kJ/mol from the start
C 0.8 -1.3 -0.6
C 0.4 0.2 -1.0
C 0.1 1.0 0.2
Cl -2.6 -1.3 1.2
C 1.9 -1.4 0.2
N 2.9 -1.4 0.9
C -1.0 1.8 0.4
H -0.1 -1.7 -0.1
H 0.9 -1.8 -1.5
H 1.2 0.6 -1.5
H -0.5 0.2 -1.6
H 0.9 1.0 1.0
H -1.7 1.8 -0.4
H -1.1 2.4 1.3
H -1.9 -0.3 1.1

Changing bonds at start, saddle and product (Å; atoms numbered as listed): C3–Cl4 1.80, 2.64, 3.73; C7–H15 1.09, 1.24, 2.34; Cl4–H15 2.91, 1.85, 1.28